Ring closure (ring of 4), calculated (gas phase, electronic energies; closed-shell steps only; machine-learned potential)

(barrier, reaction energy; eV)
C=C/C(CC)=N/C[SiH3] | CCC1=CCN1C[SiH3] | 2.04 ± 0.02 | +0.79 ± 0.02
CO/C=C/C=N\C1CCC1 | COC1C=CN1C1CCC1 | 2.16 ± 0.03 | +0.94 ± 0.03
N=C/C=C/c1ccc(F)cc1 | Fc1ccc(C2C=CN2)cc1 | 2.27 ± 0.03 | +1.05 ± 0.03
OC/C=C\C=N/c1ccccc1 | OC/C=C\[C@H]1N=C2C=CC=C[C@H]21 | 2.38 ± 0.04 | +1.72 ± 0.04
CC(C)/C=C/C=N | CC(C)C1C=CN1 | 2.44 ± 0.02 | +0.89 ± 0.02
OB(O)/C=C/C=N/c1ccncc1 | OB(O)/C=C/[C@H]1N=C2C=CN=C[C@@H]21 | 2.45 ± 0.04 | +2.00 ± 0.04
CS/C=C\C=N | CSC1C=CN1 | 2.66 ± 0.02 | +0.88 ± 0.02
C=C/C=N\Cl | ClN1C=CC1 | 2.88 ± 0.02 | +0.98 ± 0.02